Computed reactions, easiest found (electronic energies, gas phase; reactants and products apart; machine-learned potential, ±0.6 kcal/mol)

BC.CO
→ CBCO.[H][H]: barrier 24 kcal/mol; ΔE = +2 kcal/mol

BC.OCc1ccc(Cl)cc1
→ CB[C@H]1C=C(Cl)C=C[C@@H]1CO: barrier 16 kcal/mol; ΔE = +1 kcal/mol  (addition)
→ CB[C@H]1C=C(CO)C=C[C@@H]1Cl: barrier 21 kcal/mol; ΔE = -1 kcal/mol  (addition)
→ CBC1C=C(CO)CC=C1Cl: barrier 39 kcal/mol; ΔE = -3 kcal/mol  (addition)
→ CB[C@@]1(CO)C=C[C@H](Cl)C=C1: barrier 41 kcal/mol; ΔE = 0 kcal/mol  (addition)
→ BCC1C=C(Cl)CC=C1CO: barrier 56 kcal/mol; ΔE = +10 kcal/mol  (addition)

BC.CSCO
→ C.C[S+]1[BH2-]C1O: barrier 33 kcal/mol; ΔE = -13 kcal/mol
→ C.OC[S+]1[BH2-]C1: barrier 34 kcal/mol; ΔE = -10 kcal/mol

BC.C#CCO
→ C=C(BC)CO: barrier -3 kcal/mol; ΔE = -51 kcal/mol  (addition)
→ B/C(=C\C)CO: barrier 13 kcal/mol; ΔE = -41 kcal/mol
→ CBC=C=CO.[H][H]: barrier 29 kcal/mol; ΔE = -7 kcal/mol
→ CBC#CCO.[H][H]: barrier 39 kcal/mol; ΔE = -11 kcal/mol

C=P(C)(C)C.OCO
→ CP(C)(C)(C)OCO: barrier -2 kcal/mol; ΔE = -22 kcal/mol  (addition)
→ CP(C)(C)(O)CCO: barrier 67 kcal/mol; ΔE = -26 kcal/mol
→ C[PH](C)(C)CC(O)O: barrier 90 kcal/mol; ΔE = +2 kcal/mol  (addition)
→ C.C=P(C)(C)C(O)O: barrier 93 kcal/mol; ΔE = -4 kcal/mol

C#CCO.C=P(C)(C)C
→ C#CCOP(C)(C)(C)C: barrier -4 kcal/mol; ΔE = -23 kcal/mol  (addition)
→ C.C#CCOP(=C)(C)C: barrier 56 kcal/mol; ΔE = -21 kcal/mol
→ C#CCCP(C)(C)(C)O: barrier 61 kcal/mol; ΔE = -32 kcal/mol